Isomers by computed energy, kJ/mol (electronic energies, gas phase; best shapes found; machine-learned potential, ±1.5 kJ/mol)

isomer,energy
N/C(Cl)=N\S,0
N/C(Cl)=[NH+]\[S-],12
N=C(Cl)N=[SH2],138